Loss of isocyanic acid, calculated barrier (electronic energies, gas phase; closed-shell steps only)

barrier in kJ/mol
C/C=C/CN(S)N=C=O>>C/C=C/C=N/S.N=C=O  199 ± 9
NC(=O)C1C=CCOO1>>N=C=O.O=CC/C=C\O  249 ± 9
N=C(O)P1CCC=C1ON>>N=C=O.NO[C@@H]1[C@@H]2CCP12  304 ± 9
NC(=O)C1C=CCOO1>>C1=CCOOC1.N=C=O  425 ± 3